Easiest reactions found, calculated (electronic energies, gas phase; relative to separate molecules; products apart, ions in contact; closed-shell steps only)

O=CC1(O)O[SiH2]SO1

| product | reaction energy (eV) | barrier (eV) | kind |
|---|---|---|---|
| O=CC(=O)OS[SiH2]O | -0.35 ± 0.02 | 1.43 ± 0.03 |  |
| O=CC(=O)O[SiH2]SO | -0.14 ± 0.02 | 1.66 ± 0.03 |  |
| O[C@@H]1O[C@@]12O[SiH2]SO2 | 0.81 ± 0.03 | 2.03 ± 0.02 |  |

C=C=C1NC(S)(C=C)NCS1

| product | reaction energy (eV) | barrier (eV) | kind |
|---|---|---|---|
| C=C=C1NC([S-])(C=C)[NH2+]CS1 | 0.69 ± 0.03 | 1.28 ± 0.03 | [1,3] hydrogen shift |
| C=C=C(S)NC(S)(C=C)N=C | 0.75 ± 0.03 | 1.88 ± 0.04 |  |
| C=C=C(N/C(S)=C/C)SC=N | 0.03 ± 0.03 | 2.16 ± 0.03 |  |

CN(C)N(CBr)C(C)(F)Cl

| product | reaction energy (eV) | barrier (eV) | kind |
|---|---|---|---|
| C=C(F)N(CBr)N(C)C.Cl | 0.80 ± 0.03 | 1.32 ± 0.03 | loss of hydrogen chloride |
| C=C(Cl)N(CBr)N(C)C.F | 0.77 ± 0.03 | 1.85 ± 0.03 | loss of hydrogen fluoride |
| CNCN(CBr)C(C)(F)Cl | -1.07 ± 0.03 | 4.10 ± 0.03 |  |

C[SiH2]CC=O.O=C(O)C#CF

| product | reaction energy (eV) | barrier (eV) | kind |
|---|---|---|---|
| C[SiH2]CC1OC(O)=C=C(F)O1 | -0.37 ± 0.03 | 0.89 ± 0.03 | [4+2] cycloaddition |
| C[SiH](CC=O)OC(O)=C=CF | -2.09 ± 0.03 | 0.92 ± 0.03 | addition |
| C[SiH2]/C=C/O/C(F)=C/C(=O)O | -2.00 ± 0.03 | 1.40 ± 0.03 | addition |
| C[SiH2]/C=C/OC(O)(O)C#CF | 0.49 ± 0.03 | 1.80 ± 0.03 | addition |
| C[SiH2]C(C=O)C(F)=C=C(O)O | -0.95 ± 0.03 | 2.10 ± 0.03 | addition |

CC1=CCC1/C(F)=C\O

| product | reaction energy (eV) | barrier (eV) | kind |
|---|---|---|---|
| C=C/C(C)=C/C(F)=C\O | -0.44 ± 0.03 | 1.37 ± 0.03 | ring opening |
| C/C=C/C/C=C(/F)C=O | -0.59 ± 0.03 | 2.15 ± 0.03 |  |
| C/C=C(C)\C=C(/F)C=O | -0.90 ± 0.03 | 2.18 ± 0.03 |  |
| C/C=C/C/C=C(\F)C=O | -0.69 ± 0.03 | 2.28 ± 0.03 |  |
| C=C=CC/C=C(\F)CO | 0.36 ± 0.03 | 2.56 ± 0.03 |  |

C/C(N)=C(\C(C)C)C(S)Cl

| product | reaction energy (eV) | barrier (eV) | kind |
|---|---|---|---|
| CC(=[NH2+])/C(=C\S)C(C)C.[Cl-] | 0.14 ± 0.03 | 0.59 ± 0.03 | dissociation |
| C/C(N)=C(/C=S)C(C)C.Cl | 0.08 ± 0.03 | 0.97 ± 0.03 | loss of hydrogen chloride |
| CC(=N)/C(=C\Cl)C(C)C.S | 0.72 ± 0.03 | 1.62 ± 0.03 | loss of hydrogen sulfide |

C=C1NC1(C)C(=O)OC

| product | reaction energy (eV) | barrier (eV) | kind |
|---|---|---|---|
| C=C=NC(C)C(=O)OC | -0.37 ± 0.03 | 2.55 ± 0.03 |  |
| C=C/N=C(/C)C(=O)OC | -0.68 ± 0.03 | 3.02 ± 0.03 |  |
| C=C/N=C(\C)C(=O)OC | -0.71 ± 0.03 | 3.10 ± 0.03 |  |

C=C(/C=N/CC=O)CCBr

| product | reaction energy (eV) | barrier (eV) | kind |
|---|---|---|---|
| BrCCC1=CN2CC2OC1 | 0.76 ± 0.03 | 2.13 ± 0.03 |  |
| C=C([CH-][N+](=C)C=O)CCBr | 1.28 ± 0.09 | 2.23 ± 0.03 | [1,2] shift of a group |
| C=C(C#N)CCBr.C=CO | 0.44 ± 0.03 | 2.32 ± 0.03 |  |
| Br.C=CC(=C)/C=N/CC=O | 0.91 ± 0.03 | 2.51 ± 0.03 | loss of hydrogen bromide |
| C=C(CCBr)C1N=CCO1 | -0.08 ± 0.03 | 2.68 ± 0.03 |  |
| C/C(=C/N=C/C=O)CCBr | -0.15 ± 0.03 | 3.61 ± 0.03 | [1,5] hydrogen shift |

C=COCNO.CC(=S)C12O[S+]1[C-]2O

| product | reaction energy (eV) | barrier (eV) | kind |
|---|---|---|---|
| C=C(S[C@@H](C)OCNO)[C@@]12O[S+]1[C-]2O | -0.42 ± 0.04 | 1.50 ± 0.04 | addition |
| C/C(S/C=C\OCNO)=C1/OSC1O | -0.35 ± 0.04 | 2.83 ± 0.04 |  |

C/C(=C\O)[SiH](C)[SiH2]Br

| product | reaction energy (eV) | barrier (eV) | kind |
|---|---|---|---|
| C[Si@@H]1[Si@@H](Br)[C@]1(C)C=O.[H][H] | 1.51 ± 0.02 | 2.78 ± 0.03 | loss of hydrogen |
| C[C@@H](C=O)[Si@@H](C)[SiH2]Br | -0.25 ± 0.02 | 2.82 ± 0.02 | [1,3] hydrogen shift |
| C[Si@@H]1[Si@H](Br)[C@]1(C)CO | 0.71 ± 0.02 | 2.88 ± 0.03 |  |

F[C@@H]1C[C@]1(F)NCP

| product | reaction energy (eV) | barrier (eV) | kind |
|---|---|---|---|
| C=P.N[C@@]1(F)C[C@H]1F | 0.73 ± 0.02 | 2.23 ± 0.02 |  |
| CC(F)/C(F)=N/CP | -1.01 ± 0.02 | 2.27 ± 0.02 |  |
| F.FC1C=C1NCP | 1.12 ± 0.02 | 2.39 ± 0.02 | loss of hydrogen fluoride |
| F.FC1C/C1=N\CP | 0.99 ± 0.02 | 2.42 ± 0.02 | loss of hydrogen fluoride |
| F.FC1C/C1=N/CP | 1.00 ± 0.02 | 2.46 ± 0.02 | loss of hydrogen fluoride |
| F.FC1=C(NCP)C1 | 1.84 ± 0.02 | 2.70 ± 0.02 | loss of hydrogen fluoride |
| F.FC1(NCP)C=C1 | 1.26 ± 0.02 | 3.40 ± 0.02 | loss of hydrogen fluoride |

N#CCC(/C=C\[O-])CCl

| product | reaction energy (eV) | barrier (eV) | kind |
|---|---|---|---|
| N#C[CH-]C(/C=C\O)CCl | 0.56 ± 0.03 | 0.59 ± 0.03 | [1,5] hydrogen shift |
| N#CCC/C=C/C=O.[Cl-] | -0.89 ± 0.03 | 1.54 ± 0.03 | loss of chloride |
| O=C[C@@H]1C[C@H]1CCl.[C-]#N | 0.81 ± 0.03 | 1.82 ± 0.03 | loss of cyanide |